Computed reactions and their energies (electronic energies, gas phase; reactants and products apart; closed-shell steps only; machine-learned potential)

product, reaction energy (eV)

Reactions of NOC1CNC1.S=C(Br)C1=CC1
NOC1C[NH+](C([S-])(Br)C2=CC2)C1	-0.38 ± 0.04  (addition)
NOC1CN(SC(Br)=C2CC2)C1	-1.22 ± 0.04  (addition)


Reactions of SC1CCCO1
OCCCC=S	0.47 ± 0.02
C1=COCC1.S	0.89 ± 0.02  (loss of hydrogen sulfide)
CCCOC=S	0.13 ± 0.02
OCC/C=C/S	0.45 ± 0.02
C=CCC(O)S	0.37 ± 0.02


Reactions of C#CC(O)NN.NCC1=CNO1
NC[C@@H]1ON[C@H]1C=C=C(O)NN	-1.38 ± 0.04  (addition)


Reactions of OCC1CCCO1
O/C=C/CCCO	0.41 ± 0.01
O/C=C\CCCO	0.40 ± 0.01
C=C1CCCO1.O	0.37 ± 0.01  (loss of water)
OC1CCCOC1	-0.06 ± 0.01
OC/C=C/CCO	0.53 ± 0.01
C=CCC(O)CO	0.36 ± 0.01
O=CCCCCO	0.07 ± 0.01
OC1CCCCO1	-0.41 ± 0.01
C1CCOC1.C=O	1.05 ± 0.01  (loss of formaldehyde)


Reactions of C#CN1C=C(O)CC1C
C=C=N/C=C(/O)CC=C	-0.20 ± 0.03
C=C1[C@@H]2C(=O)C[C@@H](C)N12	-0.70 ± 0.03
C=[C-][N+]1=CC(O)=CC1C	0.75 ± 0.03  ([1,5] hydrogen shift)
C#CN1CC(=O)CC1C	-0.56 ± 0.03  ([1,3] hydrogen shift)
C#CN(C=C=O)C(C)C	0.69 ± 0.03


Reactions of C[C@@]12C[C@@]1(C)C2O
C[C@@H]1C[C@@]1(C)C=O	-1.21 ± 0.01
C[C@H]1C[C@]1(C)[C]O	1.01 ± 0.01
C[C@@]12C[C@@]1(C)C2=O.[H][H]	0.92 ± 0.01  (loss of hydrogen)
C[C@@]1(O)[C@H]2C[C@]21C	0.03 ± 0.01


Reactions of O=C1NCC1Cl.SC1=NOCC1
NCC(Cl)C(=O)SC1=NOCC1	-0.77 ± 0.04
O=C(NCCCl)SC1=NOCC1	-1.33 ± 0.04


Reactions of COCCC[Br+]C(C)(C)C
COCCC[Br+]CC(C)C	0.28 ± 0.03
COCCCC(C)(C)[Br+]C	0.16 ± 0.03


Reactions of C#CO[C@@]1(C)C[C@]1(N)O
C#CO.C=C(C)C(=N)O	-0.40 ± 0.03
C=C=O.CC1=CC1(N)O	0.07 ± 0.03  (loss of ketene)
C=C1CC1(N)O.C=C=O	-0.11 ± 0.03  (loss of ketene)
C#COC1(C)CC1=O.N	1.13 ± 0.03  (loss of ammonia)
C#COC(C)CC(N)=O	-1.65 ± 0.03


Reactions of CC(=S)CC(C)/N=C(/C)Cl
C=C1C[C@@H](C)N[C@](C)(Cl)S1	-0.26 ± 0.03
C=C1C[C@@H](C)N[C@@](C)(Cl)S1	-0.12 ± 0.03
C/C(Cl)=N/C(C)/C=C(\C)S	0.21 ± 0.03  ([1,3] hydrogen shift)
C=C(S)CC(C)/N=C(/C)Cl	0.21 ± 0.03  ([1,3] hydrogen shift)
C=C(Cl)NC(C)CC(C)=S	0.48 ± 0.03  ([1,3] hydrogen shift)


Reactions of CC12CC1=CC(=O)O2
C=C(C=C=O)C(C)=O	-1.57 ± 0.01


Reactions of OC1CCCO1
O=CCCCO	0.29 ± 0.01
C1=COCC1.O	0.84 ± 0.01  (loss of water)
CCCOC=O	-0.24 ± 0.01
O=C1CCCO1.[H][H]	0.46 ± 0.01  (loss of hydrogen)
C=CCC(O)O	0.35 ± 0.01
O/C=C\CCO	0.55 ± 0.01